Calculated reaction energies (gas phase, no zero-point energy; reactants and products apart; ±3 kJ/mol)

CC(P)(S)[SiH3:1].O=[C:2]=NC(O)=[O:3] → CC(P)(S)[SiH2:1][O:3]/C(O)=N\[CH:2]=O (addition): broken Si1–H4; formed Si1–O3, H4–C2; energy change -113 kJ/mol

CC([SiH3])(S)[PH2:1].O=[C:2]=NC(O)=[O:3] → CC([SiH3])(S)[PH:1][C:2](=O)N=C(O)[OH:3] (addition): broken P1–H4; formed P1–C2, H4–O3; energy change -44 kJ/mol

CC(P)(S)[SiH3:1].O=[C:2]=NC(O)=[O:3] → CC(P)(S)[SiH2:1][C:2](=O)N=C(O)[OH:3] (addition): broken Si1–H4; formed Si1–C2, H4–O3; energy change -49 kJ/mol

CC(P)(S)[SiH3:1].O=C=[N:2][C:3](=O)O → CC(P)(S)[SiH2:1][N:2]=C=O.O=[CH:3]O (exchange): broken Si1–H4, N2–C3; formed Si1–N2, H4–C3; energy change -130 kJ/mol